Isomers by computed energy, kcal/mol (electronic energies, gas phase; best shapes found; machine-learned potential, ±0.7 kcal/mol)

isomer,energy
CO/C(C)=C(\SC)C(N)=O,0.0
CO/C(C)=C(\SC)C(=N)O,14.3
C=C(OC)/C(SC)=C(/N)O,15.3
C=C(OC)/C(SC)=C(\[NH3+])[O-],37.5
CO[C@H](C)[C@@]1(SC)OC1=N,40.0